Calculated reactions, lowest barriers found (gas phase, no zero-point energy; products apart; closed-shell steps only; ±0.7 kcal/mol)

From C#CC(ON)[Si](C)(C)CC

| product | barrier (kcal/mol) | reaction energy (kcal/mol) |
|---|---|---|
| C=C=C[Si](C)(C)CC.N=O | 41.0 | 16.4 |
| C#CC=O.CC[Si](C)(C)N | 45.4 | -42.6 |
| C#CC(=O)[Si](C)(C)CC.N | 58.3 | -30.2 |